Calculated reactions, lowest barriers found (gas phase, no zero-point energy; products apart; closed-shell steps only; from a machine-learned potential)

From CSC(O)/C=C/F
- C=S.O/C=C\CF: barrier 45.1 ± 0.5 kcal/mol; ΔE 24.7 ± 0.5 kcal/mol
- CS.O=C/C=C/F: barrier 47.7 ± 0.5 kcal/mol; ΔE 12.1 ± 0.5 kcal/mol
From COC/C=C/C(O)[Si](C)(C)C
- C=[Si](C)C.COCC/C=C/O: barrier 62.0 ± 0.8 kcal/mol; ΔE 46.5 ± 0.8 kcal/mol
- CO[C@H]1C[C@@H]1[C@@H](O)[Si](C)(C)C: barrier 77.0 ± 0.8 kcal/mol; ΔE 7.0 ± 0.8 kcal/mol
- C=C/C=C(\O)[Si](C)(C)C.CO: barrier 78.9 ± 0.8 kcal/mol; ΔE 6.5 ± 0.8 kcal/mol
- C.C[Si](C)(C)C(O)/C=C/C=O: barrier 90.7 ± 2.1 kcal/mol; ΔE -4.0 ± 0.8 kcal/mol
- C.C=[Si](C)C(O)/C=C/COC: barrier 94.2 ± 0.8 kcal/mol; ΔE 52.3 ± 0.8 kcal/mol
- COC[C@H]1C[C@@H](O)[Si](C)(C)C1: barrier 102.7 ± 0.8 kcal/mol; ΔE -11.5 ± 0.8 kcal/mol
From N#C/C=C\[C@H](O)[C@H]1CO1
- N#C/C=C\C(O)CC=O: barrier 62.9 ± 2.1 kcal/mol; ΔE -23.0 ± 0.6 kcal/mol